[R]C1CO1 with silane: calculated barriers for 12 substituents R (gas phase, electronic energies; relative to separate molecules; closed-shell steps only; lowest routes found)

R = chloromethyl: ClCC1CO1.[SiH4] → [SiH3]OCCCCl

R,barrier / kcal/mol,reaction energy / kcal/mol
4-pyridyl,51.5 ± 0.7,-63.1 ± 0.7
H,55.8 ± 0.3,-67.0 ± 0.3
amino,24.5 ± 0.4,-58.8 ± 0.3
2-furyl,41.1 ± 0.7,-64.6 ± 0.6
phenyl,46.9 ± 0.7,-63.0 ± 0.7
chloromethyl,54.5 ± 0.4,-65.0 ± 0.4
ethyl,52.3 ± 0.5,-62.5 ± 0.4
cyano,58.5 ± 0.5,-68.8 ± 0.4
methoxy,36.9 ± 0.5,-59.6 ± 0.4
propynyl,49.1 ± 0.6,-65.8 ± 0.5
aminomethyl,52.9 ± 0.5,-62.6 ± 0.4
4-methoxyphenyl,42.2 ± 0.8,-62.6 ± 0.8